Isomers, calculated energies in kcal/mol (gas phase, no zero-point energy; best shapes found; from a machine-learned potential, ±0.6 kcal/mol)

| isomer | energy |
|---|---|
| C/C=C1/CCCCC1=O | 0.0 |
| C1CCC2=C(C1)CCO2 | 1.9 |
| O=CCC1=CCCCC1 | 5.0 |
| C=CCC1OCCC1=C | 28.6 |
| OCCC1=C=CCCC1 | 54.7 |

| isomer | energy |
|---|---|
| NC(CCl)C/C(O)=C/Br | 0.0 |
| O[C@]1(CBr)C[C@@H](CCl)N1 | 4.9 |
| [NH3+]C([CH-]Cl)C/C(O)=C/Br | 60.2 |

| isomer | energy |
|---|---|
| C=CC(=O)/C=N/C#CC[SiH3] | 0.0 |
| [SiH3]CC#C/N=C/C1=CCO1 | 26.3 |
| C(=NCC1=CCO1)=C1C[SiH2]1 | 32.1 |
| [SiH3]CC1=C=NC=C2OCC12 | 35.3 |
| C(#[N+][CH-]C1=CCO1)C1C[SiH2]1 | 41.2 |

| isomer | energy |
|---|---|
| C=NCOC(C)=O | 0.0 |
| CC1OC=NCO1 | 2.3 |
| [C-]#[N+]COC(C)O | 23.1 |
| C=CO/C=N\CO | 25.6 |

| isomer | energy |
|---|---|
| CC1=C(C)CNCC1 | 0.0 |
| C=C1CNCC1(C)C | 5.1 |
| C=NCC(C)=C(C)C | 18.0 |
| CC(C)C1(C)C=NC1 | 19.9 |
| C=C(C)C1(C)CN1C | 30.3 |

| isomer | energy |
|---|---|
| CC(Cl)C1=CSCO1 | 0.0 |
| C/C=C1/OCSC1Cl | 2.7 |
| CC/C(=C\Cl)OC=S | 10.2 |
| CC=C=C(Cl)SCO | 27.9 |